Computed reactions, easiest found (gas phase, electronic energies; products apart; closed-shell steps only; machine-learned potential, ±0.8 kcal/mol)

C=CCC(CC)ON=C=C=O

| product | barrier (kcal/mol) | reaction energy (kcal/mol) |
|---|---|---|
| C=C/C=C/CC.O=C=CN=O | 45 | 4 |
| C=CC/C=C/C.O=C=C=NO | 63 | 19 |